[1,4] hydrogen shift, calculated (gas phase, electronic energies; closed-shell steps only)

barrier, reaction energy in kcal/mol
C[C@H]1C[C@@H]2CN=C=C2N1O | C[C@H]1C[C@@H]2CN=CC2=[N+]1[O-] | 5.6 ± 0.7 | -57.6 ± 0.7
C=CC(P)SC(F)=C=CCl | C=C/C(P)=[S+]\[C-](F)/C=C/Cl | 33.4 ± 0.8 | 6.8 ± 2.1
CC1OC(Cl)=C(NO)S1 | C[C@H]1O[C@H](Cl)/C(=[NH+]\[O-])S1 | 33.5 ± 0.7 | -5.4 ± 0.6
CC(=O)CN(C)/C=C/C(F)F | C/C([O-])=C/[N+](C)=C\CC(F)F | 40.7 ± 0.8 | 13.4 ± 0.8
C=CN(C)CC(=O)O | C/C=[N+](C)\C=C(/[O-])O | 40.8 ± 0.6 | 12.5 ± 0.6
CN(/C=C/O)CB(O)O | C/[N+](C=[B-](O)O)=C/CO | 44.3 ± 0.7 | 14.9 ± 0.7
CN(C)/C=C\Br | [CH2-]/[N+](C)=C\CBr | 46.9 ± 0.4 | 17.7 ± 0.4
CN(C)/C=C/N(C)CC#N | CN(C)C/C=[N+](/C)[CH-]C#N | 47.0 ± 0.7 | 18.0 ± 0.7
CN(C)/C=C/F | [CH2-]/[N+](C)=C\CF | 47.1 ± 0.4 | 22.4 ± 0.4
CN(C)/C=C/N | [CH2-]/[N+](C)=C\CN | 49.5 ± 0.4 | 28.2 ± 0.4
C=CN(C)CS | C[CH-]/[N+](C)=C\S | 49.6 ± 0.4 | 29.8 ± 0.5
C=CN(C)CC | C/C=[N+](/C)[CH-]C | 53.0 ± 0.4 | 29.1 ± 0.5
CC#C/C=C/N(C)CCC | CC#CC/C=[N+](/C)[CH-]CC | 54.5 ± 0.7 | 35.2 ± 0.7
C=CN(C)CSC | C[CH-]/[N+](C)=C/SC | 76.8 ± 0.6 | 24.0 ± 0.5